Loss of carbon monoxide: 8 computed examples (gas phase, electronic energies; products apart; closed-shell steps only)

reaction energy, barrier in eV
C=C(C=O)C(=C)CCS | C=C=C(C)CCS.[C-]#[O+] | 0.56 ± 0.03 | 2.38 ± 0.03
O=C=C1C(Cl)=NCC1F | FC1C=NC(Cl)=C1.[C-]#[O+] | 0.50 ± 0.03 | 3.60 ± 0.03
CO/C=C/COC=O | CO/C=C/CO.[C-]#[O+] | 0.53 ± 0.01 | 3.20 ± 0.01
NC(C=O)C=S | N/C=C/S.[C-]#[O+] | -0.15 ± 0.02 | 1.25 ± 0.02
COC(=O)C1CCC1 | COC1CCC1.[C-]#[O+] | 1.06 ± 0.01 | 4.62 ± 0.01
CO[C@@]12C[C@@H]1C(=O)O2 | C=CC(=O)OC.[C-]#[O+] | -1.30 ± 0.01 | 2.26 ± 0.01
CN1SOCC1C(=O)Cl | CN1SOCC1Cl.[C-]#[O+] | 0.33 ± 0.03 | 1.88 ± 0.03
CNSC(=O)CBr | CNSCBr.[C-]#[O+] | 0.52 ± 0.02 | 3.28 ± 0.02